Calculated reactions (gas phase, electronic energies; machine-learned potential)

{
 "reactant": "C/C(O)=N\\F",
 "reactions_kj_mol": [
  {
   "product": "CC(=O)NF",
   "barrier": 171,
   "error": 1,
   "type": "[1,3] hydrogen shift"
  },
  {
   "product": "F.OC1=NC1",
   "barrier": 319,
   "error": 9,
   "type": "loss of hydrogen fluoride"
  },
  {
   "product": "C/C(F)=N\\O",
   "barrier": 326,
   "error": 1
  },
  {
   "product": "C=C=NF.O",
   "barrier": 376,
   "error": 2,
   "type": "loss of water"
  },
  {
   "product": "C.O=C=NF",
   "barrier": 391,
   "error": 2,
   "type": "loss of methane"
  },
  {
   "product": "CF.N#CO",
   "barrier": 394,
   "error": 1,
   "type": "loss of fluoromethane"
  }
 ]
}